[R]C1=CCC1 with dimethylborane (addition): computed barriers against R (gas phase, electronic energies; relative to separate molecules; lowest routes found; ±3 kJ/mol)

R = methoxymethyl: CBC.COCC1=CCC1 → COCC1(B(C)C)CCC1

barrier, kJ/mol
C1=CCC1.CBC → CB(C)C1CCC1: 2
CBC.COCC1=CCC1 → COCC1(B(C)C)CCC1: 13
CBC.C[Si](C)(C)C1=CCC1 → CB(C)C1([Si](C)(C)C)CCC1: 14
C#CC1=CCC1.CBC → C#CC1(B(C)C)CCC1: 15
CBC.FC(F)(F)C1=CCC1 → CB(C)C1(C(F)(F)F)CCC1: 19
CBC.O=CC1=CCC1 → CB(C)C1(C=O)CCC1: 20
CBC.ClC1=CCC1 → CB(C)C1(Cl)CCC1: 24